Calculated reactions (gas phase, no zero-point energy; closed-shell steps only; machine-learned potential, ±0.6 kcal/mol)

# CC[SH+]C(C)=O

| product | barrier (kcal/mol) |
|---|---|
| CC/[S+]=C(\C)O | 31.1 |
| CCOC(C)=[SH+] | 42.1 |
| C=C(O)[SH+]CC | 79.7 |

# C#CC(C)(CCl)OCC

| product | barrier (kcal/mol) |
|---|---|
| C=C=C(C)CCl.CC=O | 45.1 |
| C#CC(Cl)(CC)OCC | 65.8 |
| C#CC(C)(O)CCl.C=C | 70.2 |
| C=C1CCOC1(C)CCl | 78.5 |

# CCC(/N=C/N)C(C)=S

| product | barrier (kcal/mol) |
|---|---|
| CCC1=N[C@H](N)S[C@@H]1C | 39.4 |
| CCC(NC=N)C(C)=S | 48.1 |
| C=C.CC(=S)/C=N/CN | 61.6 |
| CCC1=C(C)SC(N)N1 | 64.7 |

# CC(=C=C[SiH2]N)ON

| product | barrier (kcal/mol) |
|---|---|
| CC#CC[SiH2]N.N=O | 46.3 |